Computed barriers for different R in [R]C=CC with hydrogen cyanide (addition) (gas phase, no zero-point energy; relative to separate molecules; lowest routes found; machine-learned potential)

R = difluoromethyl: C#N.C/C=C/C(F)F → C=CC(C=N)C(F)F

barrier, eV
C#N.C/C=C/C1CCC1 → C=CC(C=N)C1CCC1: 1.58 ± 0.03
C#N.C/C=C/C(N)=O → C=CC(C=N)C(N)=O: 1.55 ± 0.02
C#N.C/C=C/c1ccc(N)cc1 → C=CC(C=N)c1ccc(N)cc1: 1.54 ± 0.04
C#N.C=CC → C=CCC=N: 1.52 ± 0.02
C#N.C/C=C/Cc1ccccc1 → C=CC(C=N)Cc1ccccc1: 1.55 ± 0.04
C#N.C/C=C/[Si](C)(C)C → C=CC(C=N)[Si](C)(C)C: 1.56 ± 0.03
C#N.C/C=C/NC(C)=O → C=CC(C=N)NC(C)=O: 1.69 ± 0.03
C#N.C/C=C/SC → C=CC(C=N)SC: 1.61 ± 0.02
C#N.C/C=C/C(F)F → C=CC(C=N)C(F)F: 1.56 ± 0.02